Calculated reactions, lowest barriers found (gas phase, no zero-point energy; relative to separate molecules; products in contact; closed-shell steps only)

Reactant: CCCSC=S.Cc1ncns1
Product: CCCS[C@H]1SN2C=N[C@@]1(C)S2
Barrier: 169 ± 4 kJ/mol
Reaction energy: 87 ± 4 kJ/mol

Reactant: CCCSC=S.Cc1ncns1
Product: C[C@H](CSC=S)[C@@]1(C)N=CNS1
Barrier: 345 ± 9 kJ/mol
Reaction energy: 43 ± 4 kJ/mol

Reactant: ONC[S-]
Product: [H][H].[O-]NC=S
Barrier: 194 ± 1 kJ/mol
Reaction energy: 69 ± 1 kJ/mol

Reactant: ONC[S-]
Product: C=NO.[SH-]
Barrier: 195 ± 1 kJ/mol
Reaction energy: 4 ± 1 kJ/mol

Reactant: ONC[S-]
Product: C=N.O[S-]
Barrier: 225 ± 9 kJ/mol
Reaction energy: 4 ± 1 kJ/mol

Reactant: ONC[S-]
Product: N=C[S-].O
Barrier: 226 ± 1 kJ/mol
Reaction energy: -194 ± 1 kJ/mol

Reactant: ONC[S-]
Product: C1[N-]S1.O
Barrier: 238 ± 9 kJ/mol
Reaction energy: 28 ± 1 kJ/mol